[1,3] hydrogen shift, calculated reaction energy (electronic energies, gas phase; closed-shell steps only)

reaction energy in kcal/mol
C[BH2-][S+]=C=NCSC → CBS/C=N/CSC: -27.1 ± 0.6
C[C@@]1(N)OC[C@@]1(N)S → C[C@@]1(N)OC[C@@]1([NH3+])[S-]: +19.1 ± 0.6
CC1CN1C(C)(C)S → CC1C[NH+]1C(C)(C)[S-]: +18.7 ± 0.6
C/C(N)=N\N1NC=C1[SiH3] → CC(=N)NN1NC=C1[SiH3]: +0.9 ± 0.6
CS(=O)CS(N)(=O)=O → C[S+](O)C=S(N)(=O)[O-]: +19.9 ± 0.6
CC(=O)NCS(N)(=O)=O → CC(=O)NCS(=N)(=O)O: +26.3 ± 0.6
NS(=O)(=O)Cc1cccs1 → N=S(=O)(O)Cc1cccs1: +24.9 ± 0.7
CC(=O)OCS(N)(=O)=O → CC(=O)OCS(=N)(=O)O: +25.2 ± 0.6
NS(=O)(=O)COC(F)(F)F → N=S(=O)(O)COC(F)(F)F: +25.8 ± 0.7
CC(/C=C/N=S)CCO → CC(C=C=NS)CCO: -3.4 ± 2.1
NC(=O)CS(N)(=O)=O → NC(=O)C=S(N)(=O)O: +37.1 ± 0.6
N#CCS(N)(=O)=O → N#CC=S(N)(=O)O: +39.1 ± 0.5
C=C(N)/C(C)=C(\F)NC → C=C(N)C(C)/C(F)=N/C: -10.3 ± 0.6
C=C(N)N(C)/N=C(\N)SC → C=C(N)N(C)/N=C(\[NH-])[SH+]C: +52.7 ± 0.7
CCNC(F)=C(C)C → CC/N=C(\F)C(C)C: -10.6 ± 0.6
NS(=O)(=O)C[N+](=O)[O-] → NS(=O)(=O)/C=[N+](\[O-])O: +12.3 ± 0.6
C=C(N)C1=C(C(C)C)C1 → CC(=N)C1=C(C(C)C)C1: -3.5 ± 0.6
CSCS(N)(=O)=O → CSC=S(N)(=O)O: +44.7 ± 0.5
COCCS(N)(=O)=O → COCC=S(N)(=O)O: +42.8 ± 0.6
C=C(N)C/C=N/C → C/N=C/CC(C)=N: -2.6 ± 0.5
COc1ccc(CS(N)(=O)=O)cc1 → COc1ccc(C=S(N)(=O)O)cc1: +47.4 ± 0.9
C/C=C/C1NN1 → C/C=[C-]/C1N[NH2+]1: +67.1 ± 0.4
C=C[C@@H](C=O)[C@H](O)CF → C=C/C(=C\O)C(O)CF: +6.1 ± 0.6
CNC(C)/N=C(/C)N → C=C([NH3+])[N-]C(C)NC: +53.3 ± 0.6
CCCC(C)/C(N)=N/O → CCC/C(C)=C(/[NH3+])[N-]O: +60.9 ± 0.6